Computed reactions, easiest found (gas phase, no zero-point energy; reactants and products apart; closed-shell steps only; from a machine-learned potential)

CC=C1CSC1.CS/C(F)=N/O
  CCC1(C(F)(N=O)SC)CSC1   barrier 39.6 ± 0.8 kcal/mol   reaction energy -10.2 ± 0.8 kcal/mol  (addition)
  C=CC1(N(O)C(F)SC)CSC1   barrier 44.7 ± 0.9 kcal/mol   reaction energy -7.5 ± 0.8 kcal/mol  (addition)

* * *

CCC(O)=S.N=C1NC1S
  CC[C@](O)(S)N1C(=N)[C@H]1S   barrier 33.2 ± 0.7 kcal/mol   reaction energy -5.9 ± 0.7 kcal/mol  (addition)
  CC[C@H](O)SNC1=N[C@H]1S   barrier 44.7 ± 0.7 kcal/mol   reaction energy -2.1 ± 0.7 kcal/mol  (addition)

* * *

CCC(=C=NN)OC
  CC/C(=C/N=N)OC   barrier 54.7 ± 0.6 kcal/mol   reaction energy -14.1 ± 0.6 kcal/mol  ([1,3] hydrogen shift)
  C=O.CCC#CNN   barrier 58.7 ± 0.6 kcal/mol   reaction energy 24.5 ± 0.6 kcal/mol  (loss of formaldehyde)
  CCC#CN=N.CO   barrier 62.3 ± 0.6 kcal/mol   reaction energy 28.1 ± 0.6 kcal/mol  (loss of methanol)

* * *

CC(CO)C/C=C(/O)S
  CC(CO)CC=C=S.O   barrier 42.3 ± 0.6 kcal/mol   reaction energy 14.9 ± 0.6 kcal/mol  (loss of water)
  CC(CO)CC=C=O.S   barrier 50.5 ± 0.6 kcal/mol   reaction energy 13.2 ± 0.6 kcal/mol  (loss of hydrogen sulfide)
  C=O.CCC/C=C(/O)S   barrier 93.0 ± 0.6 kcal/mol   reaction energy 19.6 ± 0.6 kcal/mol  (loss of formaldehyde)

* * *

C=C[C@]1(C[SiH3])C[Si@H]1CF
  C[C@@H]1[C@@]2(C[SiH3])C[Si@]12CF   barrier 37.3 ± 0.6 kcal/mol   reaction energy -6.3 ± 0.6 kcal/mol
  C=CC(C[SiH3])C/[SiH]=C\F   barrier 63.8 ± 2.1 kcal/mol   reaction energy 12.9 ± 0.6 kcal/mol
  C=C[C@]1(C[SiH2]F)C[Si@H]1C   barrier 64.9 ± 0.6 kcal/mol   reaction energy -61.8 ± 0.6 kcal/mol
  C/C=C1\C[SiH]1CF.C=[SiH2]   barrier 68.3 ± 0.6 kcal/mol   reaction energy 46.6 ± 0.6 kcal/mol

* * *

NC#CCNS.S=C(Br)N1CN1
  N=C=C(CNS)SC(Br)N1CN1   barrier 17.4 ± 0.8 kcal/mol   reaction energy -25.2 ± 0.8 kcal/mol  (addition)

* * *

CSCON=O
  C=O.CSN=O   barrier 28.7 ± 0.4 kcal/mol   reaction energy 8.4 ± 0.4 kcal/mol  (loss of formaldehyde)
  CSC=O.N=O   barrier 37.2 ± 0.4 kcal/mol   reaction energy 3.5 ± 2.0 kcal/mol
  O=NCSCO   barrier 59.8 ± 0.4 kcal/mol   reaction energy -3.8 ± 0.4 kcal/mol
  COCSN=O   barrier 78.8 ± 0.4 kcal/mol   reaction energy -1.2 ± 0.4 kcal/mol

* * *

CC[CH+]C1CO1
  C[CH+]CC1CO1   barrier 9.1 ± 0.2 kcal/mol   reaction energy 3.0 ± 0.2 kcal/mol  ([1,2] hydrogen shift)
  C=[O+]/C=C\CC   barrier 10.4 ± 0.2 kcal/mol   reaction energy -14.6 ± 0.2 kcal/mol  (ring opening)
  CCCC1=[O+]C1   barrier 17.3 ± 0.2 kcal/mol   reaction energy -11.8 ± 0.2 kcal/mol  ([1,2] hydrogen shift)

* * *

O=NOCC1CO1
  N=O.O=CC1CO1   barrier 43.2 ± 0.5 kcal/mol   reaction energy 12.9 ± 2.1 kcal/mol
  O=CCCON=O   barrier 60.6 ± 2.1 kcal/mol   reaction energy -22.4 ± 0.5 kcal/mol
  CC(=O)CON=O   barrier 61.6 ± 2.1 kcal/mol   reaction energy -27.1 ± 0.5 kcal/mol
  O=NO/C=C/CO   barrier 64.7 ± 0.5 kcal/mol   reaction energy -11.6 ± 0.5 kcal/mol
  O=N[C@H]1O[C@H]1CO   barrier 68.9 ± 2.1 kcal/mol   reaction energy -5.1 ± 0.5 kcal/mol
  C=COCON=O   barrier 74.6 ± 0.5 kcal/mol   reaction energy -8.0 ± 0.5 kcal/mol
  O=NC1COCO1   barrier 83.7 ± 0.6 kcal/mol   reaction energy -21.4 ± 0.5 kcal/mol
  O=NC1(CO)CO1   barrier 85.5 ± 0.5 kcal/mol   reaction energy -6.6 ± 0.5 kcal/mol

* * *

CC[CH+]F
  C[CH+]CF   barrier 7.5 ± 0.3 kcal/mol   reaction energy 5.1 ± 0.3 kcal/mol  ([1,2] hydrogen shift)
  C[C+](C)F   barrier 23.1 ± 0.3 kcal/mol   reaction energy -18.2 ± 0.3 kcal/mol

* * *

N#CCCON=O
  N#CCC=O.N=O   barrier 41.8 ± 0.5 kcal/mol   reaction energy 14.4 ± 0.5 kcal/mol
  O=N/N=C1/CCO1   barrier 55.3 ± 0.5 kcal/mol   reaction energy 17.4 ± 0.5 kcal/mol
  C=CC#N.O=NO   barrier 58.5 ± 0.5 kcal/mol   reaction energy 15.6 ± 0.5 kcal/mol
  C=O.N#CCN=O   barrier 59.9 ± 0.5 kcal/mol   reaction energy 21.0 ± 0.5 kcal/mol  (loss of formaldehyde)

* * *

C[C@H]1C=CSC[C@]1(C)P
  C[C@H]1C[C@@H]2P[C@@]1(C)CS2   barrier 47.8 ± 2.1 kcal/mol   reaction energy -14.9 ± 0.6 kcal/mol
  C/C=C/C=S.C=C(C)P   barrier 52.7 ± 0.7 kcal/mol   reaction energy 36.8 ± 0.6 kcal/mol  (retro-[4+2] cycloaddition)
  C/C=C\C=S.C=C(C)P   barrier 58.3 ± 0.7 kcal/mol   reaction energy 38.6 ± 0.6 kcal/mol  (retro-[4+2] cycloaddition)
  C/C(=C/C=S)C(C)(C)P   barrier 95.6 ± 0.6 kcal/mol   reaction energy 17.8 ± 0.6 kcal/mol